Calculated reaction path (gas phase, electronic energies; machine-learned potential, ±1.4 kcal/mol)

CC(N)C(F)=C=NC#N → C[C@H]1N[C@@]1(F)/C=N/C#N

15
reactant, positions in Å
C -1.93 0.21 0.49
C -0.50 0.61 0.82
N 0.13 -0.43 1.60
C 0.25 0.94 -0.45
F -0.24 1.97 -1.17
C 1.28 0.27 -0.90
N 2.36 -0.27 -1.19
C 2.38 -1.39 -1.95
N 2.52 -2.35 -2.58
H -1.94 -0.74 -0.05
H -2.42 0.96 -0.12
H -2.49 0.08 1.41
H -0.51 1.52 1.42
H 1.09 -0.21 1.83
H 0.13 -1.32 1.11

15
transition state, 51.2 kcal/mol above the reactant
C -2.02 0.26 0.55
C -0.58 0.66 0.82
N 0.25 -0.30 1.54
C 0.24 0.91 -0.39
F -0.02 1.93 -1.19
C 1.19 -0.04 -0.61
N 2.29 -0.10 -1.30
C 2.68 -1.29 -1.76
N 3.11 -2.28 -2.20
H -2.04 -0.65 -0.05
H -2.54 1.05 0.01
H -2.54 0.08 1.49
H -0.54 1.58 1.42
H 0.91 -0.80 0.30
H -0.28 -1.18 1.62

15
product, -9.3 kcal/mol relative to the reactant
C -1.91 -0.03 0.57
C -0.78 0.90 0.89
N 0.36 0.47 1.72
C 0.59 0.79 0.33
F 1.29 1.92 0.13
C 0.95 -0.29 -0.60
N 1.89 -0.12 -1.46
C 2.17 -1.16 -2.27
N 2.48 -2.01 -3.00
H -1.58 -1.05 0.39
H -2.45 0.32 -0.31
H -2.61 -0.06 1.41
H -1.05 1.92 1.11
H 0.40 -1.22 -0.51
H 0.36 -0.53 1.87

Changing bonds at start, saddle and product (Å; atoms numbered as listed): N3-H14 1.01, 1.49, 2.80; N3-C4 2.47, 2.28, 1.45; C6-H14 2.77, 1.22, 1.09